Lowest calculated barriers found (gas phase, electronic energies; products apart; closed-shell steps only)

**C=C1NCC(C)(C)C1C**

| product | barrier (kcal/mol) | reaction energy (kcal/mol) |
|---|---|---|
| C=C(C)CN/C(C)=C/C | 67.2 ± 0.7 | 18.9 ± 0.6 |
| C=NC(=C)C(C)C(C)C | 110.4 ± 0.7 | 18.4 ± 0.6 |
| C=C1N[C@@H](C)[C@@H](C)[C@H]1C | 125.8 ± 0.6 | 0.1 ± 0.6 |

**C[C@H](O)CO[C@@H](C)O**

| product | barrier (kcal/mol) | reaction energy (kcal/mol) |
|---|---|---|
| CC(O)CO.CC=O | 47.1 ± 0.3 | 14.5 ± 0.3 |
| C=COCC(C)O.O | 71.8 ± 0.3 | 19.4 ± 0.3 |
| C=CCOC(C)O.O | 72.5 ± 0.3 | 18.3 ± 0.3 |
| C/C=C\OC(C)O.O | 76.4 ± 0.3 | 13.4 ± 0.3 |

**C=C1ON(C)C2=CC12**

| product | barrier (kcal/mol) | reaction energy (kcal/mol) |
|---|---|---|
| C=C1C=C/C(=N/C)O1 | 5.8 ± 0.6 | -109.7 ± 0.6 |

**C=NC(=C=O)ONCCC**

| product | barrier (kcal/mol) | reaction energy (kcal/mol) |
|---|---|---|
| CCCNOC1=NCC1=O | 21.3 ± 0.7 | -14.2 ± 0.7 |
| C=NC(=O)C=O.CCC=N | 22.4 ± 2.1 | -40.4 ± 0.7 |

**C/C(N)=C\CCC(C)O**

| product | barrier (kcal/mol) | reaction energy (kcal/mol) |
|---|---|---|
| C[C@@H]1CCC[C@@](C)(N)O1 | 53.1 ± 0.6 | -16.1 ± 0.6 |
| C[C@@H]1CC[C@H]([C@@H](C)N)O1 | 64.9 ± 0.6 | -8.3 ± 0.6 |
| CC(=N)CCCC(C)O | 66.4 ± 0.6 | -6.4 ± 0.6 |
| C=C([NH3+])[CH-]CCC(C)O | 76.2 ± 0.6 | 56.3 ± 0.6 |
| C/C([NH3+])=[C-]\CCC(C)O | 77.8 ± 0.6 | 73.7 ± 0.6 |
| C=CC(=C)N.CC(C)O | 78.1 ± 2.1 | 20.8 ± 0.6 |
| C[C@@H](N)[C@H]1CC[C@H](O)C1 | 102.9 ± 0.8 | -9.6 ± 0.6 |

**CC[C@@](C)(N)[C@H]1OS1**

| product | barrier (kcal/mol) | reaction energy (kcal/mol) |
|---|---|---|
| CCC(C)=N.OC=S | 43.5 ± 2.1 | -13.9 ± 0.6 |
| CCC(C)(N)C(=O)S | 48.1 ± 2.1 | -37.6 ± 0.6 |

**C=C=CC(F)OSC**

| product | barrier (kcal/mol) | reaction energy (kcal/mol) |
|---|---|---|
| C=C(F)/C=C/OSC | 52.6 ± 0.6 | -11.1 ± 0.6 |
| C#C/C=C/OSC.F | 56.2 ± 0.6 | 17.4 ± 0.6 |
| C=C=CC(O)F.C=S | 58.4 ± 0.6 | 10.0 ± 0.6 |
| C#C/C=C/F.CSO | 73.2 ± 0.6 | 23.2 ± 0.6 |

**C#CC=C=C(CCl)C(O)Br**

| product | barrier (kcal/mol) | reaction energy (kcal/mol) |
|---|---|---|
| Br.C#CC=C=C(C=O)CCl | 28.4 ± 0.7 | 10.2 ± 0.7 |
| C#C/C=C1/[C@@H]([C@@H](O)Br)[C@@H]1Cl | 85.5 ± 0.7 | 6.5 ± 0.7 |
| C#CC=C=CCCl.O=CBr | 85.8 ± 0.7 | 14.1 ± 0.7 |